Calculated reaction energies (gas phase, no zero-point energy; products apart; closed-shell steps only; machine-learned potential, ±0.02 eV)

C/C(=N\O)C(C)(C)C
  C/C(=[NH+]\[O-])C(C)(C)C   ΔE = 0.48 eV
  C=C(N=O)C(C)(C)C.[H][H]   ΔE = 2.39 eV
  CC(N=O)C(C)(C)C   ΔE = 0.78 eV